Isomers by computed energy, kcal/mol (electronic energies, gas phase; best shapes found; from a machine-learned potential)

CC(=O)C/C(=C/C=C/O)O[SiH3] < CC1=CC(=O)C[C@@H]([C@H](O)[SiH3])O1 < CC(=O)CC(=O)/C=C/C(O)[SiH3] < C=C(O)CC(=O)/C=C/C(O)[SiH3] < CC(=O)CC(=O)C[C@@H]1O[C@@H]1[SiH3] < CC(=O)C/C(O)=C/C([SiH2-])C=[OH+]
0.0, 11.1 ± 0.8, 20.1 ± 0.8, 29.3 ± 0.8, 31.3 ± 0.8, 49.0 ± 0.8

C=C(SNC)C(=O)CC < C=C1SNCOC1CC < C=NSC(=C)C(O)CC < C=NS[C@@]1(C)O[C@@H]1CC
0.0, 0.6 ± 0.6, 10.2 ± 0.6, 19.7 ± 0.6

CCCC1=NCC(F)(Cl)C1=N < CCC/C(C#N)=N/CC(F)Cl < CCCC1=C(N)C(F)(Cl)C=N1 < CCC/C=N/CC(F)(Cl)C#N
0.0, 6.1 ± 0.8, 7.7 ± 0.8, 13.6 ± 0.8

C=N[C@@H]1S[C@]12CCO[SiH2]2 < C=NC(S)C1=CCO[SiH2]1 < CN1[C@@H](S)[C@@]12C=CO[SiH2]2 < C=[NH+]C([S-])C1=CCO[SiH2]1 < C=[N+](S)[CH-]C1=CCO[SiH2]1
0.0, 1.4 ± 0.6, 16.9 ± 0.6, 23.2 ± 0.6, 39.6 ± 0.7

CC(C)(O)/C(O)=N\N=C\N < CC1(C)O[C@@H](N)N=N[C@H]1O < CC(C)(OC=N)C(O)N=N < CC(C)(O)C(O)/N=N\C=N
0.0, 18.4 ± 0.7, 21.5 ± 0.7, 33.0 ± 0.7

C=C=C(O)C1=CNC(C)=C=C1 < C=C=C(O)/C(C=N)=C/C#CC < C=C=C(O)[C@@]12C=C=C(C)[C@@H]1N2
0.0, 0.5 ± 0.8, 56.9 ± 2.1

C/N=C1/CC[C@@H]2[C@H]1OCN2C < C=CC(O/C=N/C)/C(C)=N\C < C=CC(O/C=N\C)/C(C)=N/C < C=CC(OCN=C)/C(C)=N/C < C=CC(OCN=C)C(=C)NC < C=CC(OCNC)C(=C)N=C < C=CC1OCN(C)N(C)C1=C < C[C@@H]1C=C2[C@@H]1OCN(C)N2C
0.0, 15.9 ± 0.8, 18.4 ± 0.8, 27.0 ± 0.8, 28.5 ± 0.8, 34.8 ± 0.8, 37.7 ± 0.8, 44.1 ± 0.8

CC1=NC2(Br)CCP1C2 < C=C1NC2(Br)CCP1C2 < C=CC1(Br)CP=C(C)N1 < C=CP1CC(Br)=NC1C
0.0, 5.7 ± 0.6, 15.7 ± 0.6, 19.0 ± 0.6

O=C(/C=C/C[SiH2]O)OC(F)(F)F < O/C=C/C=C(\O[SiH3])OC(F)(F)F < O=C(/C=C/C(O)[SiH3])OC(F)(F)F < O=C(C[C@@H]1O[C@H]1[SiH3])OC(F)(F)F
0.0, 39.3 ± 0.8, 47.0 ± 0.8, 58.8 ± 0.8

COCCOC(N)=O < COCCOC(=N)O < CO[C@@H]1CO[C@@]1(N)O
0.0, 20.1 ± 0.6, 29.5 ± 0.6